Lowest calculated barriers found (gas phase, no zero-point energy; products apart; ±3 kJ/mol)

reactant: C[C@H]1[C@@H](O)OCN(S)[C@]1(F)Cl
product: C[C@@H](C=O)[C@@](F)(Cl)N(S)CO
barrier: 204 kJ/mol
reaction energy: 44 kJ/mol

reactant: C[C@H]1[C@@H](O)OCN(S)[C@]1(F)Cl
product: C[C@@H](C(=O)O)[C@@](F)(Cl)N(C)S
barrier: 314 kJ/mol
reaction energy: -44 kJ/mol

reactant: C[C@H]1[C@@H](O)OCN(S)[C@]1(F)Cl
product: CC1=C(Cl)[NH+]([S-])COC1O.F
barrier: 349 kJ/mol
reaction energy: 141 kJ/mol

reactant: C[C@H]1[C@@H](O)OCN(S)[C@]1(F)Cl
product: CCC(F)(Cl)N(S)COC=O
barrier: 380 kJ/mol
reaction energy: -2 kJ/mol